Computed activation energies (gas phase, electronic energies; closed-shell steps only; machine-learned potential)

**COC/C(C)=N/C(N)N**
→ C=C(COC)/N=C/N.N: activation energy 182 ± 3 kJ/mol  (loss of ammonia)
→ C=C(COC)/N=C\N.N: activation energy 200 ± 3 kJ/mol  (loss of ammonia)
→ C=C(C)NC(N)N.C=O: activation energy 225 ± 3 kJ/mol  (loss of formaldehyde)
→ COC/C(C)=N/C=N.N: activation energy 235 ± 3 kJ/mol  (loss of ammonia)
→ COCC(C)=N.N=CN: activation energy 246 ± 3 kJ/mol


**CCC(=S)OC(O)S**
→ CCC(=O)S.O=CS: activation energy 69 ± 2 kJ/mol
→ CCC(=O)S.OC=S: activation energy 81 ± 2 kJ/mol
→ CCC(O)=S.OC=S: activation energy 174 ± 2 kJ/mol
→ CCC(=S)OC=O.S: activation energy 193 ± 2 kJ/mol  (loss of hydrogen sulfide)


**CCSCC(C)(N)O**
→ CCSCC(C)=O.N: activation energy 171 ± 2 kJ/mol  (loss of ammonia)
→ CCS/C=C(/C)N.O: activation energy 222 ± 2 kJ/mol  (loss of water)
→ CCSCC(C)=N.O: activation energy 240 ± 2 kJ/mol  (loss of water)
→ C=C(N)CSCC.O: activation energy 249 ± 2 kJ/mol  (loss of water)
→ CC(N)=O.[CH2-][SH+]CC: activation energy 255 ± 2 kJ/mol
→ CC(N)=O.CCSC: activation energy 293 ± 2 kJ/mol
→ C.CCSCC(N)=O: activation energy 330 ± 2 kJ/mol  (loss of methane)
→ CCC(N)=O.CCS: activation energy 340 ± 2 kJ/mol
→ C.CCSCC(=N)O: activation energy 419 ± 2 kJ/mol  (loss of methane)


**CCC1=COC1S**
→ CC/C(C=O)=C\S: activation energy 77 ± 2 kJ/mol  (ring opening)
→ CC/C(C=S)=C/O: activation energy 151 ± 2 kJ/mol
→ CCC(C=O)C=S: activation energy 172 ± 2 kJ/mol
→ CC/C=C/OC=S: activation energy 296 ± 9 kJ/mol


**C=C/C(OC)=C(\F)OC**
→ COC1=CCC1(F)OC: activation energy 178 ± 3 kJ/mol  (ring closure (ring of 4))
→ C/C=C1\OCC1(F)OC: activation energy 271 ± 9 kJ/mol
→ C/C=C(/OC)C1(F)CO1: activation energy 313 ± 3 kJ/mol


**C[C@@H]1[C@@H](N)NCCN1N**
→ CC(C=N)N(N)CCN: activation energy 261 ± 3 kJ/mol


**C/C(N)=C(\O)S**
→ CC(N)=C=S.O: activation energy 184 ± 2 kJ/mol  (loss of water)
→ CC(=N)C(O)=S.[H][H]: activation energy 231 ± 2 kJ/mol  (loss of hydrogen)
→ CC(N)=C=O.S: activation energy 237 ± 2 kJ/mol  (loss of hydrogen sulfide)
→ C=C(N)C(=O)S.[H][H]: activation energy 259 ± 2 kJ/mol  (loss of hydrogen)


**CCC(=C=C(C)C(C)=O)CF**
→ C=C.CC(=O)C(C)C#CCF: activation energy 266 ± 3 kJ/mol  (loss of ethylene)
→ C/C=C(/C=C(/C)C(C)=O)CF: activation energy 288 ± 3 kJ/mol  ([1,3] hydrogen shift)
→ CC#C/C(=C/F)CC.CC=O: activation energy 325 ± 3 kJ/mol  (loss of acetaldehyde)
→ CC#C/C(=C/C)CF.CC=O: activation energy 328 ± 3 kJ/mol  (loss of acetaldehyde)
→ CC=C=C=C(C)C(C)=O.CF: activation energy 346 ± 9 kJ/mol  (loss of fluoromethane)